Calculated reactions, lowest barriers found (electronic energies, gas phase; relative to separate molecules)

{
 "reactant": "O=[O+][O-].c1ccc(Oc2ccco2)cc1",
 "reactions_kcal_mol": [
  {
   "product": "C1=C[C@H]2OOO[C@@]2(Oc2ccco2)C=C1",
   "barrier": 12.0,
   "reaction_energy": -27.9,
   "error": 0.7,
   "type": "cycloaddition"
  },
  {
   "product": "OOOc1cccc(Oc2ccco2)c1",
   "barrier": 33.5,
   "reaction_energy": -44.7,
   "error": 2.1,
   "type": "addition"
  },
  {
   "product": "OOOc1ccccc1Oc1ccco1",
   "barrier": 37.7,
   "reaction_energy": -42.0,
   "error": 2.1,
   "type": "addition"
  }
 ]
}